Isomers, calculated energies in eV (electronic energies, gas phase; best shapes found; from a machine-learned potential, ±0.02 eV)

CCOC(=S)COC < CCO/C(=C/O)SC < CCO/C(S)=C/OC
0.00, 0.05, 0.68